Isomers by computed energy, kcal/mol (gas phase, no zero-point energy; best shapes found; ±0.6 kcal/mol)

isomer,energy
C[C@]12OCC[C@](O)(Cl)[C@@]1(F)S2,0.0
C=C1OCC[C@](O)(Cl)[C@@]1(F)S,2.9
C/C(OCCC(=O)Cl)=C(/F)S,9.1
C=C[C@](O)(Cl)[C@@](F)(S)C(=C)O,16.3

isomer,energy
CCC(C)N=C=S,0.0
C=C(CC)C(=N)S,15.9
CCC1(C)NC1=S,32.1
CCC1(C)N=C1S,36.0